Computed reactions, easiest found (gas phase, electronic energies; products apart; closed-shell steps only; ±3 kJ/mol)

reaction, barrier, reaction energy (kJ/mol)
C=CCCC(=C)NCO>>C=CCCC(C)=N.C=O,178,53
C=CCCC(=C)NCO>>CC1CC/C(=N\CO)C1,200,-92
C=CCCC(=C)NCO>>CC1CC/C(=N/CO)C1,205,-92
C=CCCC(=C)NCO>>C=C1CCC(C)N1CO,256,-81
C=CCCC(=C)NCO>>C=CC/C=C(/[CH2-])[NH2+]CO,323,228
C=CCCC(=C)NCO>>CC1C=C(NCO)CC1,392,-82
NC1=CCOB(C=O)O1>>N=C1CCOB(C=O)O1,252,-31
NC1=CCOB(C=O)O1>>N=C=CCOB(O)C=O,267,68
NC1=CCOB(C=O)O1>>[NH2+]=c1cco/[b-](=C\O)o1,326,151
O=C1[C@@H](Cl)N[C@@]1(Cl)COCCl>>Cl.O=C1C=NC1(Cl)COCCl,163,76